Easiest reactions found, calculated (gas phase, no zero-point energy; relative to the pair in contact; products in contact)

NC1CO1.[OH-]
- N=CC[O-].O: barrier 0.8 ± 0.3 kcal/mol, reaction energy -16.6 ± 0.4 kcal/mol
- NC([O-])CO: barrier 16.0 ± 0.3 kcal/mol, reaction energy -31.1 ± 0.3 kcal/mol

C[S-].Nc1ccc(C2CO2)cc1
- CSCC([O-])c1ccc(N)cc1: barrier 11.2 ± 0.8 kcal/mol, reaction energy -16.1 ± 0.8 kcal/mol

NC1CO1.[Cl-]
- NC([O-])CCl: barrier 23.5 ± 0.4 kcal/mol, reaction energy 16.1 ± 0.3 kcal/mol
- C=CN.[O-]Cl: barrier 76.0 ± 0.4 kcal/mol, reaction energy 49.7 ± 0.3 kcal/mol

N#CC1CO1.[Cl-]
- N#CC([O-])CCl: barrier 15.7 ± 0.4 kcal/mol, reaction energy 5.0 ± 0.4 kcal/mol
- N#CC(Cl)C[O-]: barrier 19.4 ± 0.4 kcal/mol, reaction energy 14.8 ± 0.4 kcal/mol
- N#C[CH-]OCCl: barrier 53.3 ± 2.0 kcal/mol, reaction energy 30.6 ± 0.4 kcal/mol
- ClC1CO1.[C-]#N: barrier 57.3 ± 0.5 kcal/mol, reaction energy 32.2 ± 0.4 kcal/mol